Calculated barriers (gas phase, electronic energies; relative to separate molecules; closed-shell steps only)

COP1C(=N)C1C(C)(C)OC
→ COPC(C#N)C(C)(C)OC: Ea = 50.6 ± 2.1 kcal/mol
→ CO/P=C(\C=N)C(C)(C)OC: Ea = 69.8 ± 0.8 kcal/mol

* * *

CO[C@@](C)(Cl)[C@H](C)CNO
→ C=C(OC)C(C)CNO.Cl: Ea = 29.7 ± 0.7 kcal/mol
→ CO/C(C)=C(/C)C[NH2+]O.[Cl-]: Ea = 37.3 ± 0.7 kcal/mol
→ CO[C@@](C)(Cl)[C@H](C)C=N.O: Ea = 61.5 ± 0.7 kcal/mol
→ C=C(Cl)C(C)CNO.CO: Ea = 72.4 ± 0.7 kcal/mol
→ CO[C@@](C)(Cl)[C@H](C)NCO: Ea = 83.6 ± 0.8 kcal/mol

* * *

CC1CCCC(C)(C)C1=C=O
→ C=CCCCC(C)(C)C#CO: Ea = 74.3 ± 0.5 kcal/mol
→ C=CCC(C)C(C=O)=C(C)C: Ea = 76.5 ± 0.5 kcal/mol
→ C=CCCCC(C)(C)C=C=O: Ea = 92.7 ± 0.4 kcal/mol

* * *

C[C@@H]1O[C@@H](C)C(=S)C1=O
→ CC1=[O+][C@@H](C)[C@H]([S-])C1=O: Ea = 56.3 ± 0.7 kcal/mol

* * *

FC1(Br)CCN=C1Cl
→ Br.FC1=C(Cl)N=CC1: Ea = 46.3 ± 0.6 kcal/mol
→ Br.FC1=CCN=C1Cl: Ea = 52.4 ± 0.6 kcal/mol
→ ClC1=NCC=C1Br.F: Ea = 64.5 ± 0.6 kcal/mol
→ ClC1=C(Br)CC=N1.F: Ea = 68.8 ± 0.6 kcal/mol
→ F[C@@H]1C(Cl)=NC[C@@H]1Br: Ea = 76.0 ± 0.6 kcal/mol

* * *

CCS[C@@](C)(Cl)[C@@H](C)O
→ C=C(SCC)C(C)O.Cl: Ea = 32.1 ± 0.7 kcal/mol
→ C/C(O)=C(\C)Cl.CCS: Ea = 72.1 ± 2.1 kcal/mol
→ C=CC(C)(Cl)SCC.O: Ea = 73.1 ± 0.6 kcal/mol
→ CC(=S)C(C)O.CCCl: Ea = 79.4 ± 0.6 kcal/mol
→ CC=O.CCSC(C)Cl: Ea = 91.9 ± 0.6 kcal/mol

* * *

CCO[C@@H](CF)[C@H](S)CN
→ C=C(S)C(CF)OCC.N: Ea = 65.4 ± 0.7 kcal/mol
→ C=C(OCC)C(S)CN.F: Ea = 66.5 ± 0.7 kcal/mol
→ C=C.NC[C@@H](S)[C@@H](O)CF: Ea = 70.8 ± 0.7 kcal/mol
→ CCOC(C=S)CF.CN: Ea = 74.7 ± 0.7 kcal/mol
→ CCO.NCC(S)/C=C/F: Ea = 75.0 ± 0.7 kcal/mol
→ CCOCCF.NCC=S: Ea = 80.4 ± 0.7 kcal/mol
→ CCO/C(=C/S)CF.CN: Ea = 84.5 ± 2.1 kcal/mol
→ C=N.CCOC(CF)CS: Ea = 106.2 ± 0.7 kcal/mol

* * *

C#CC([SiH3])(C#CONC)NS
→ C#CC([SiH3])(C=C=O)NS.C=N: Ea = 15.8 ± 0.8 kcal/mol

* * *

C/C=C1/CON1.NCC/N=N/N
→ CC(C1=NOC1)N(N)NCCN: Ea = 25.8 ± 0.9 kcal/mol
→ CCC1=CON1.N=NNCCN: Ea = 40.2 ± 0.9 kcal/mol

* * *

COC(C)(C=O)NC(C)C
→ C=O.CC(C)NC1(C)CO1: Ea = 59.1 ± 0.7 kcal/mol
→ C.CO/C(C=O)=N/C(C)C: Ea = 101.7 ± 0.7 kcal/mol
→ CC[C@@H](C)N[C@@](C)(O)C=O: Ea = 111.2 ± 2.1 kcal/mol
→ COC(C=O)CNC(C)C: Ea = 113.0 ± 0.7 kcal/mol

* * *

CCC(CC)(OC)C(C)(O)O
→ CCC(CC)(OC)C(C)=O.O: Ea = 47.0 ± 0.5 kcal/mol
→ C=C(O)C(CC)(CC)OC.O: Ea = 73.1 ± 0.5 kcal/mol
→ C.CCC(CC)(OC)C(=O)O: Ea = 83.8 ± 0.5 kcal/mol
→ CCC(O)(CC)C(C)(O)OC: Ea = 90.0 ± 0.4 kcal/mol

* * *

C=CSC1(C)CONCC1=S
→ CC1=C(SCC=S)CNOC1: Ea = 18.2 ± 0.8 kcal/mol
→ C=C1CONCC1=S.CC=S: Ea = 48.5 ± 0.8 kcal/mol
→ C=CS[C@@]1(C)CON2C[C@]21S: Ea = 50.6 ± 0.8 kcal/mol
→ C=CSC(C)(CO)C(=S)C=N: Ea = 67.7 ± 0.8 kcal/mol